Loss of methane, calculated (electronic energies, gas phase; products apart, ions in contact; closed-shell steps only)

(reaction energy, barrier; kcal/mol)
- CP(O)OC1CCCN1 → C.O=POC1CCCN1: 2.0 ± 0.6, 61.7 ± 0.6
- CC(=O)[NH2+]C[SiH3] → C.[O+]#CNC[SiH3]: 27.3 ± 0.4, 80.1 ± 0.4
- C#C/C(=C\C)[Si](C)(C)O → C.C#C/C(=C\C)[Si](C)=O: 39.8 ± 0.6, 64.7 ± 0.6
- CS/C(=N\CS)C(F)C#N → C.N#CC(F)C(=S)/N=C/S: 11.0 ± 0.7, 67.1 ± 0.7
- CN/C(C)=C(/SC)C(C)C → C.C/C=C(SC)/C(C)=N/C: 14.3 ± 0.7, 62.1 ± 0.7
- CC(C)(O)OCP → C.CC(=O)OCP: -4.3 ± 0.5, 80.3 ± 0.5
- CS/C(C)=C\C=N → C.CC(=S)C=C=N: 18.4 ± 0.5, 76.1 ± 0.5
- C=C1CC(Cl)P/C1=C(/N)CC → C.C=C(N)C1=PC(Cl)CC1=C: 17.4 ± 0.8, 77.0 ± 0.8
- CCNC(C)COC → C.CC/N=C/COC: 16.1 ± 0.6, 87.4 ± 2.1
- C[C@H](O)[C@@H](N)OCO → C.NC(C=O)OCO: 17.4 ± 0.6, 100.0 ± 0.6